Calculated relative energies of isomers, kcal/mol (gas phase, electronic energies; best shapes found; from a machine-learned potential, ±0.5 kcal/mol)

isomer,energy
ClC1(Br)CCCS1,0
ClC1(CBr)CCS1,10
ClCC1(Br)CCS1,11
Cl[C-]1CCC[S+]1Br,19
C=CCC(S)(Cl)Br,21